Calculated reactions (gas phase, no zero-point energy; machine-learned potential, ±0.7 kcal/mol)

reaction, barrier (kcal/mol)
C=C=C(NCCCC)SC >> C=CC(=N)SC.C=CCC  48.7
C=C=C(NCCCC)SC >> C=C=C([N-]CCCC)[SH+]C  63.2
C=C=C(NCCCC)SC >> C=C(C)C(=S)NCCCC  63.4
C=C=C(NCCCC)SC >> CCCCN=C=C(C)SC  66.5
C=C=C(NCCCC)SC >> C=C=C(N=C)SC.CCC  103.1